Reactions found by calculation (gas phase, no zero-point energy; relative to separate molecules; products apart, ions in contact; closed-shell steps only; machine-learned potential)

CNS[CH:1]([CH2:2]C#[N:3])[NH:4]C → C(=[CH2:2])=[NH:3].CNS/[CH:1]=[N:4]/C (fragmentation): broken C1-C2, N4-H5; formed N3-H5; Ea = 52 ± 1 kcal/mol   reaction energy +39 ± 1 kcal/mol

CNSC(C[C:1]#[N:2])[NH:3]C → CNSC1C[C:1](=[NH:2])[N:3]1C (rearrangement): broken N3-H4; formed C1-N3, N2-H4; Ea = 90 ± 1 kcal/mol   reaction energy +11 ± 1 kcal/mol

---

CC(C(=O)C([CH3:3])=[S:4])[CH:2]=[CH2:1] → C[C@H]1C(=O)C(=[CH2:3])[S:4][C@H:2]1[CH3:1] (rearrangement): broken C3-H5; formed C1-H5, C2-S4; Ea = 42 ± 1 kcal/mol   reaction energy -21 ± 1 kcal/mol

CC(C(=O)C([CH3:3])=[S:4])[CH:2]=[CH2:1] → CC1C(=O)C(=[CH2:3])[S:4][CH2:1][CH2:2]1 (rearrangement): broken C3-H5; formed C1-S4, C2-H5; Ea = 43 ± 1 kcal/mol   reaction energy -17 ± 1 kcal/mol

C=C[CH:1](C)C(=O)C(C)=[S:2] → C=C/[C:1](C)=C(/[O-])C(C)=[SH+:2] ([1,4] hydrogen shift): broken C1-H3; formed S2-H3; Ea = 49 ± 2 kcal/mol   reaction energy +35 ± 2 kcal/mol

C=C[CH:1](C)C(=O)[C:2](C)=[S:3] → C=C[C@@:1]1(C)C(=O)[C@@:2]1(C)[SH:3] (rearrangement): broken C1-H4; formed C1-C2, S3-H4; Ea = 54 ± 2 kcal/mol   reaction energy +26 ± 1 kcal/mol

C=C[CH:1](C)C(C(C)=S)=[O:2] → C=C/[C:1](C)=C(/C(C)=S)[OH:2] ([1,3] hydrogen shift): broken C1-H3; formed O2-H3; Ea = 67 ± 1 kcal/mol   reaction energy +1 ± 1 kcal/mol

C=C[CH:1](C)C(C(C)=S)=[O:2] → C=C/[C:1](C)=C(\C(C)=S)[OH:2] ([1,3] hydrogen shift): broken C1-H3; formed O2-H3; Ea = 68 ± 1 kcal/mol   reaction energy +1 ± 1 kcal/mol

---

F[C:3]#[C:2]/C(=N\[CH3:1])C(S)=[S:4] → F[c:3]1[cH:2]c(N=[CH2:1])c(S)[s:4]1 (rearrangement): broken C1-H5; formed C2-H5, C3-S4; Ea = 33 ± 2 kcal/mol   reaction energy -50 ± 1 kcal/mol

F[C:2]#C/C(=N\[CH3:1])C(=S)S → F[CH:2]=C=C(N=[CH2:1])C(=S)S ([1,5] hydrogen shift): broken C1-H3; formed C2-H3; Ea = 36 ± 1 kcal/mol   reaction energy -9 ± 1 kcal/mol

C/N=C(/C(=S)[SH:3])[C:1]#[C:2]F → C/N=C1/C(=S)[S:3]/[C:1]1=[CH:2]/F (rearrangement): broken S3-H4; formed C1-S3, C2-H4; Ea = 41 ± 2 kcal/mol   reaction energy -29 ± 1 kcal/mol

C/N=[C:1](\C#[C:2]F)[C:3](=S)[SH:4] → CN=[C:1]=C=[CH:2]F.S=[C:3]=[S:4] (fragmentation): broken C1-C3, S4-H5; formed C2-H5; Ea = 45 ± 2 kcal/mol   reaction energy -11 ± 1 kcal/mol

FC#C/C(=N\[CH3:1])C(S)=[S:2] → FC#CC(N=[CH2:1])=C(S)[SH:2] ([1,5] hydrogen shift): broken C1-H3; formed S2-H3; Ea = 69 ± 1 kcal/mol   reaction energy +5 ± 1 kcal/mol

F[C:3]#C/C(C(=S)S)=[N:2]\[CH3:1] → F[C:3]1=C=C(C(=S)S)[NH:2][CH2:1]1 (rearrangement): broken C1-H4; formed C1-C3, N2-H4; Ea = 85 ± 1 kcal/mol   reaction energy +1 ± 1 kcal/mol

---

CO/[C:3](C[C:2]#[CH:1])=N\[NH2:4] → CO[C:3]1(N=[NH:4])C[C:2]1=[CH2:1] (rearrangement): broken N4-H5; formed C1-H5, C2-C3; Ea = 58 ± 1 kcal/mol   reaction energy +16 ± 1 kcal/mol

CO/[C:3]([CH2:2]C#[CH:1])=[N:4]\[NH2:5] → C(=[CH:1][NH2:5])=[CH2:2].CO[C:3]#[N:4] (fragmentation): broken C2-C3, N4-N5; formed C1-N5; Ea = 80 ± 1 kcal/mol   reaction energy +3 ± 1 kcal/mol

C#CC/[C:1](=N/N)[O:2][CH3:3] → C#CC/[CH:1]=N/N.[O:2]=[CH2:3] (loss of formaldehyde): broken C1-O2, C3-H4; formed C1-H4; Ea = 90 ± 1 kcal/mol   reaction energy +18 ± 1 kcal/mol

---

C=[C:1]([Cl:2])[CH:3](/C(=C\OC)CC)[NH2:4] → C=[CH:1][C:3](/C(=C\OC)CC)=[NH:4].[ClH:2] (loss of hydrogen chloride): broken C1-Cl2, C3-H5, N4-H6; formed C1-H5, Cl2-H6; Ea = 66 ± 1 kcal/mol   reaction energy +9 ± 1 kcal/mol

C=[C:1]([Cl:2])[CH:3](N)/C(=C\OC)CC → C=[C:1]=[C:3](N)/C(=C\OC)CC.[ClH:2] (loss of hydrogen chloride): broken C1-Cl2, C3-H4; formed Cl2-H4; Ea = 72 ± 1 kcal/mol   reaction energy +25 ± 1 kcal/mol

---

O=C(Br)C(=[CH2:1])[CH2:2][S:3][CH3:4] → O=C(Br)C([CH3:1])=[CH2:2].[S:3]=[CH2:4] (fragmentation): broken C2-S3, C4-H5; formed C1-H5; Ea = 37 ± 1 kcal/mol   reaction energy +24 ± 1 kcal/mol

O=C(Br)C(CS[CH3:2])=[CH2:1] → [O-]/C(Br)=C(\C[S+]=[CH2:2])[CH3:1] ([1,5] hydrogen shift): broken C2-H3; formed C1-H3; Ea = 38 ± 1 kcal/mol   reaction energy +36 ± 1 kcal/mol

CSCC(=[CH2:1])[C:2](=O)[Br:3] → CSCC([CH2:1][Br:3])=[C:2]=O ([1,3] shift of a group): broken C2-Br3; formed C1-Br3; Ea = 43 ± 1 kcal/mol   reaction energy +9 ± 1 kcal/mol

C=[C:1](CSC)[C:2](=O)[Br:3] → C=[C:1](CSC)[Br:3].[O+]#[C-:2] (loss of carbon monoxide): broken C1-C2, C2-Br3; formed C1-Br3; Ea = 60 ± 1 kcal/mol   reaction energy +12 ± 1 kcal/mol

CSCC(C(Br)=[O:2])=[CH2:1] → CSCC1=C(Br)[O:2][CH2:1]1 (ring closure (ring of 4)): formed C1-O2; Ea = 61 ± 1 kcal/mol   reaction energy +35 ± 1 kcal/mol

C=C(CS[CH3:1])[C:2](Br)=[O:3] → C=C1CS[CH2:1][C:2]1(Br)[OH:3] (rearrangement): broken C1-H4; formed C1-C2, O3-H4; Ea = 86 ± 1 kcal/mol   reaction energy -1 ± 1 kcal/mol

---

C/[CH:2]=[C:3](/O)Br.CNC(NC)[CH3:1] → CNC(NC)[CH2:1][CH2:2]C.O[C:3]Br (exchange): broken C1-H4, C2-C3; formed C1-C2, H4-C2; Ea = 96 ± 1 kcal/mol   reaction energy +37 ± 1 kcal/mol

---

O=C=[C:3]=NC=[NH:2].O=CS[NH2:1] → O=C=[C:3](/N=C\[NH2:2])[NH:1]SC=O (addition): broken N1-H4; formed N1-C3, H4-N2; Ea = 9 ± 1 kcal/mol   reaction energy -42 ± 1 kcal/mol

NS[CH:1]=[O:2].O=C=[C:4]=NC=[NH:3] → NS[CH:1]1[O:2][C:4](=C=O)N=C[NH:3]1 ([4+2] cycloaddition): formed C1-N3, O2-C4; Ea = 16 ± 1 kcal/mol   reaction energy -35 ± 1 kcal/mol

NS[CH:1]=[O:2].O=[C:4]=C=NC=[NH:3] → NS[CH:1]1[O:2][C:4]([O-])=C=[N+]=C[NH:3]1 ([5+2] cycloaddition): formed C1-N3, O2-C4; Ea = 16 ± 1 kcal/mol   reaction energy -12 ± 1 kcal/mol

N=C[N:2]=[C:3]=[C:4]=O.NS[CH:1]=O → N=C[N:2]1[CH:3]([C:1](=O)SN)[C:4]1=O (two become one): broken C1-H5; formed C1-C3, H5-C3, N2-C4; Ea = 23 ± 2 kcal/mol   reaction energy -40 ± 1 kcal/mol

N=CN=[C:2]=C=O.O=CS[NH2:1] → N=C[N-][CH:2]=C=O.O=C[S+]=[NH:1] (hydrogen transfer between molecules): broken N1-H3; formed H3-C2; Ea = 26 ± 2 kcal/mol   reaction energy +12 ± 2 kcal/mol

---

ClC1CO[CH2:3][S:4]1.FCC[C:2](F)=[CH2:1] → FCC[C@:2]1(F)[CH2:1][CH2:3]OC[C@H](Cl)[S:4]1 (two become one): broken C3-S4; formed C1-C3, C2-S4; Ea = 64 ± 1 kcal/mol   reaction energy -22 ± 1 kcal/mol

ClC1SC[O:4][CH2:3]1.FCC[C:2](F)=[CH2:1] → FCC[C@:2]1(F)[CH2:1][O:4]CS[C@@H](Cl)[CH2:3]1 (two become one): broken C3-O4; formed C1-O4, C2-C3; Ea = 85 ± 1 kcal/mol   reaction energy -22 ± 1 kcal/mol

ClC1CO[CH2:3]S1.FCC[C:2](F)=[CH2:1] → FCC[C@:2](F)([CH3:1])[C@H:3]1OC[C@H](Cl)S1 (addition): broken C3-H4; formed C1-H4, C2-C3; Ea = 90 ± 1 kcal/mol   reaction energy -28 ± 1 kcal/mol

ClC1CO[CH2:3]S1.FCC[C:2](F)=[CH2:1] → FCC[C@H:2](F)[CH2:1][C@H:3]1OC[C@@H](Cl)S1 (addition): broken C3-H4; formed C1-C3, C2-H4; Ea = 93 ± 1 kcal/mol   reaction energy -26 ± 1 kcal/mol

ClC1CO[CH2:3]S1.FCC[C:2](F)=[CH2:1] → FCC[C@@H:2](F)[CH2:1][C@@H:3]1OC[C@@H](Cl)S1 (addition): broken C3-H4; formed C1-C3, C2-H4; Ea = 96 ± 1 kcal/mol   reaction energy -26 ± 1 kcal/mol

---

C1C([N:2]=[O:1])[CH:3]=N[CH2:4]1 → C1[C@H]2[N:2]([OH:1])[C@H:3]2N=[CH:4]1 (rearrangement): broken C4-H5; formed O1-H5, N2-C3; Ea = 40 ± 1 kcal/mol   reaction energy +6 ± 1 kcal/mol

C1=N[CH2:2]CC1N=[O:1] → C1=[N+]=[CH:2]CC1[N-][OH:1] ([1,5] hydrogen shift): broken C2-H3; formed O1-H3; Ea = 51 ± 2 kcal/mol   reaction energy +36 ± 2 kcal/mol

O=[N:1]C1C=N[CH2:2]C1 → [O-][NH:1]C1C=[N+]=[CH:2]C1 ([1,4] hydrogen shift): broken C2-H3; formed N1-H3; Ea = 51 ± 2 kcal/mol   reaction energy +27 ± 2 kcal/mol

C1=NCC[CH:2]1N=[O:1] → C1=NCC/[C:2]1=N/[OH:1] ([1,3] hydrogen shift): broken C2-H3; formed O1-H3; Ea = 57 ± 1 kcal/mol   reaction energy -18 ± 1 kcal/mol

C1C[CH:2](N=[O:1])[CH:3]=N1 → C1C[CH:2]=N[O:1][CH:3]=N1 ([1,3] shift of a group): broken C2-C3; formed O1-C3; Ea = 57 ± 1 kcal/mol   reaction energy -6 ± 1 kcal/mol

---

OC(=[CH2:1])[C:2]1=C[CH:3]1[OH:4] → OC([CH3:1])=[C:2]=C[CH:3]=[O:4] (rearrangement): broken C2-C3, O4-H5; formed C1-H5; Ea = 33 ± 1 kcal/mol   reaction energy -26 ± 1 kcal/mol

C=C(O)[C:1]1=C[CH:2]1[OH:3] → C=C(O)/[CH:1]=C/[CH:2]=[O:3] (rearrangement): broken C1-C2, O3-H4; formed C1-H4; Ea = 35 ± 1 kcal/mol   reaction energy -42 ± 1 kcal/mol

C=C(O)C1=[CH:1][CH:2]1[OH:3] → C=C(O)C(=[CH2:1])[CH:2]=[O:3] (rearrangement): broken C1-C2, O3-H4; formed C1-H4; Ea = 37 ± 1 kcal/mol   reaction energy -40 ± 1 kcal/mol

OC(C1=C[CH:2]1O)=[CH2:1] → O/C(=C1C=[C:2]\1O)[CH3:1] ([1,5] hydrogen shift): broken C2-H3; formed C1-H3; Ea = 71 ± 1 kcal/mol   reaction energy +11 ± 1 kcal/mol

---

C/[C:2](F)=C(\P)[OH:3].[O-]C1=[C:1]=[NH+]CO1 → C[C@:2](F)(C(P)=[O:3])[C@@H:1]1NCOC1=O (addition): broken O3-H4; formed C1-C2, C1-H4; Ea = 7 ± 1 kcal/mol   reaction energy -65 ± 1 kcal/mol

C/C(F)=C(/O)[PH2:2].[O-]C1=[C:1]=[NH+]CO1 → C/C(F)=C(/O)[PH:2][CH:1]1NCOC1=O (addition): broken P2-H3; formed C1-P2, C1-H3; Ea = 9 ± 1 kcal/mol   reaction energy -58 ± 1 kcal/mol